Calculated barriers (electronic energies, gas phase; machine-learned potential, ±3 kJ/mol)

reaction, barrier (kJ/mol)
C[C@@H](CO)[C@H](Cl)C1=[S+][BH2-]1 -> CC1COC2([BH2-][SH+]2)C1Cl | 85
C[C@@H](CO)[C@H](Cl)C1=[S+][BH2-]1 -> C[C@@H](CO)[C@H]1[S+]=C1[BH2-]Cl | 88
C[C@@H](CO)[C@H](Cl)C1=[S+][BH2-]1 -> C[C@@H](CO)[C@H](Cl)[C@@H]1BS1 | 130
C[C@@H](CO)[C@H](Cl)C1=[S+][BH2-]1 -> C/C(=C\C1=[S+][BH2-]1)CO.Cl | 239
C[C@@H](CO)[C@H](Cl)C1=[S+][BH2-]1 -> B/C(S)=C(\Cl)C(C)CO | 250
C[C@@H](CO)[C@H](Cl)C1=[S+][BH2-]1 -> C=C(C)C(Cl)C1=[S+][BH2-]1.O | 295